Calculated reactions, lowest barriers found (gas phase, no zero-point energy; relative to separate molecules; products apart, ions in contact; from a machine-learned potential)

Start: N#CCC=C=O.Oc1ccccc1
  N#CC/C=C(/O)C1C=CC=CC1=O   ΔE = 0 ± 1 kcal/mol   barrier 29 ± 1 kcal/mol  (addition)
  N#CC[C@H]1C(=O)[C@@H]2C=C[C@@]1(O)C=C2   ΔE = -5 ± 1 kcal/mol   barrier 32 ± 1 kcal/mol  ([4+2] cycloaddition)

Start: C=CC=C=O.O
  C/C=C\C(=O)O   ΔE = -36 ± 1 kcal/mol   barrier 26 ± 1 kcal/mol  (addition)
  C=CC=C(O)O   ΔE = -13 ± 1 kcal/mol   barrier 35 ± 1 kcal/mol  (addition)
  C=CCC(=O)O   ΔE = -34 ± 1 kcal/mol   barrier 42 ± 1 kcal/mol  (addition)
  CC(O)C=C=O   ΔE = -12 ± 1 kcal/mol   barrier 55 ± 1 kcal/mol  (addition)
  O=C=CCCO   ΔE = -9 ± 1 kcal/mol   barrier 62 ± 1 kcal/mol  (addition)

Start: CC1NC1=S.CCC1NS1
  CC1N=C1S.CCC1NS1   ΔE = 3 ± 1 kcal/mol   barrier 35 ± 1 kcal/mol  (hydrogen shift, carried by another molecule)

Start: C/N=C(/N)CCCO
  CNC(=N)CCCO   ΔE = -2 ± 1 kcal/mol   barrier 45 ± 1 kcal/mol  ([1,3] hydrogen shift)

Start: C=[N+](C)[O-].O=C=CC(=O)O
  CN1CC(C(=O)O)C(=O)O1   ΔE = -45 ± 1 kcal/mol   barrier 6 ± 1 kcal/mol  ([3+2] cycloaddition)
  C=[N+]([O-])CC(O)(O)C=C=O   ΔE = 1 ± 1 kcal/mol   barrier 41 ± 1 kcal/mol  (addition)

Start: COC=C=O.N
  CO/C=C(/N)O   ΔE = -25 ± 1 kcal/mol   barrier 17 ± 1 kcal/mol  (addition)
  COCC(N)=O   ΔE = -50 ± 1 kcal/mol   barrier 28 ± 1 kcal/mol  (addition)

Start: C[C@]1(F)C[C@]1(N)[SiH2]O
  CC(C)(F)C(=N)[SiH2]O   ΔE = -17 ± 1 kcal/mol   barrier 50 ± 1 kcal/mol
  CC(C)(F)/C(N)=[SiH]/O   ΔE = 8 ± 1 kcal/mol   barrier 55 ± 1 kcal/mol
  CC(F)C/C(N)=[SiH]/O   ΔE = 12 ± 1 kcal/mol   barrier 57 ± 2 kcal/mol
  C[C@]1(F)[CH-][C@]1([NH3+])[SiH2]O   ΔE = 55 ± 1 kcal/mol   barrier 62 ± 1 kcal/mol  ([1,3] hydrogen shift)
  C=C1CC1(N)[SiH2]O.F   ΔE = 24 ± 1 kcal/mol   barrier 66 ± 1 kcal/mol  (loss of hydrogen fluoride)
  CC1=CC1(N)[SiH2]O.F   ΔE = 34 ± 1 kcal/mol   barrier 73 ± 1 kcal/mol  (loss of hydrogen fluoride)

Start: C=CC(C)[OH2+]
  CCC(C)=[OH+]   ΔE = -24 ± 1 kcal/mol   barrier 29 ± 1 kcal/mol
  C=CC(C)=[OH+].[H][H]   ΔE = 13 ± 1 kcal/mol   barrier 62 ± 1 kcal/mol  (loss of hydrogen)